Calculated reaction energies (gas phase, no zero-point energy; products apart; closed-shell steps only; ±0.6 kcal/mol)

CCC(Cl)(C#N)C(=N)N

| product | reaction energy (kcal/mol) | kind |
|---|---|---|
| CCC(Cl)=C=N.N#CN | 43 |  |
| CCC(Cl)(C#N)C#N.N | 19 | loss of ammonia |
| CCC(Cl)=C=N.N=C=N | 47 |  |
| C=C.N=C=C(Cl)C(=N)N | 52 | loss of ethylene |
| CCC(Cl)C#N.N=C=N | 21 |  |
| N=C(N)C1(Cl)[C]NCC1 | 31 |  |
| CCC1(Cl)C(=N)N=C1N | 11 |  |